Loss of formic acid, calculated barrier (gas phase, electronic energies; closed-shell steps only; machine-learned potential, ±0.5 kcal/mol)

barrier in kcal/mol
C/C=N\C(O)OCO>>CC/N=C/O.O=CO  38.1
OC(O)C1=NC1>>CC#N.O=CO  42.6
OC(O)C1=NC1>>O=CO.[C]1CN1  48.9
OC(O)C1=NC1>>C1=NC1.O=CO  70.5